Isomers, calculated energies in kcal/mol (gas phase, electronic energies; best shapes found; from a machine-learned potential, ±0.6 kcal/mol)

isomer,energy
C/C(CC=O)=C(\S)N(O)CN,0.0
C/C(CC=O)=C(/S)N(O)CN,2.4
NCN(O)C(S)=C1CC(O)C1,15.8

---

isomer,energy
O=COCCC(O)F,0.0
C[C@H]1O[C@H](O)O[C@@H]1F,3.1
O[C@H]1OCC[C@@H](F)O1,6.4
O=COC(F)CCO,6.7